Isomers by computed energy, kcal/mol (electronic energies, gas phase; best shapes found)

C[C@@]1(F)OCC[C@H]1C(=O)F < C[C@@]1(C(=O)F)C[C@@H](F)CO1 < C[C@]1(C(=O)F)OCC[C@@H]1F < C/C(C(=O)F)=C(/F)CCO < C=C(C(=O)F)C(F)CCO < C=C[C@H](F)[C@](C)(O)C(=O)F < C/C(OC/C=C\F)=C(/O)F
0.0, 10.7 ± 0.7, 11.9 ± 0.7, 21.2 ± 0.7, 21.4 ± 0.7, 21.6 ± 0.7, 55.0 ± 0.7

N=CC=C=O < NC=C=C=O < NC#CC=O
0.0, 6.9 ± 0.3, 21.3 ± 0.3